Calculated reaction energies (electronic energies, gas phase; reactants and products apart; closed-shell steps only; from a machine-learned potential)

# CC1(F)C=C1N.O=C=CP(O)S

| product | reaction energy (kJ/mol) | kind |
|---|---|---|
| C[C@]1(F)C(=N)[C@H]1C(=O)CP(O)S | -110 ± 4 | addition |

# C=N[C@](F)(C#N)[C@@H](N)CC

| product | reaction energy (kJ/mol) | kind |
|---|---|---|
| C/N=C(\F)C#N.CCC=N | 77 ± 3 |  |
| C/N=C(/F)C#N.CCC=N | 76 ± 3 |  |

# C=C(C(N)N)[C@H]1C[C@@H](C)N1

| product | reaction energy (kJ/mol) | kind |
|---|---|---|
| C[C@]1(C(N)N)C[C@@H]2C[C@H]1N2 | -16 ± 3 |  |

# C[C@H]1CS[C@H]([C@@H](C)F)N1

| product | reaction energy (kJ/mol) | kind |
|---|---|---|
| C[C@@H](F)/C=N/[C@@H](C)CS | 56 ± 3 |  |
| C[C@@H](F)/C=N\[C@@H](C)CS | 67 ± 3 |  |
| C/C(F)=C/NC(C)CS | 70 ± 3 |  |
| C=C[C@@H]1N[C@@H](C)CS1.F | 71 ± 3 | loss of hydrogen fluoride |
| C/C=C1/NC(C)CS1.F | 41 ± 3 | loss of hydrogen fluoride |
| C/C=N\[C@H](SC)[C@@H](C)F | 73 ± 3 |  |
| C=CCS[C@@H](N)[C@@H](C)F | 70 ± 3 |  |
| C/C=N/[C@H](SC)[C@@H](C)F | 59 ± 3 |  |

# N[C@H]1S[C@H]1C#CN=O

| product | reaction energy (kJ/mol) | kind |
|---|---|---|
| NC([S-])C=C=C=[N+]=O | 105 ± 9 | ring opening |
| N=CSC=C=CN=O | -36 ± 2 |  |
| N/C=C(/S)C#CN=O | -35 ± 2 |  |
| NC1SC1=C=C=NO | -35 ± 2 | [1,5] hydrogen shift |
| N=CC(S)C#CN=O | 18 ± 2 |  |

# Cl[C@]12O[C@H]1C[C@H](Br)S2

| product | reaction energy (kJ/mol) | kind |
|---|---|---|
| O=C(Cl)C(Br)CC=S | -57 ± 2 |  |
| Br.Cl[C@]12O[C@H]1C=CS2 | 63 ± 2 | loss of hydrogen bromide |
| O=C1S[C@@H](Br)C[C@H]1Cl | -136 ± 2 |  |
| O=C1C[C@H](Br)S[C@H]1Cl | -102 ± 2 |  |